Computed reactions and their energies (gas phase, no zero-point energy; ±0.6 kcal/mol)

reaction, reaction energy (kcal/mol)
CC1(Cl)CCOC1=C=O -> CC1=C(C(=O)Cl)OCC1 | -22.4
CC1(Cl)CCOC1=C=O -> O=C[C@]12C[C@@]1(Cl)CCO2 | -0.2
CC1(Cl)CCOC1=C=O -> CC(=O)C1=C(Cl)CCO1 | -14.6